[1,5] hydrogen shift, calculated (gas phase, no zero-point energy; closed-shell steps only; ±0.6 kcal/mol)

(reaction energy; kcal/mol)
C=CN(S)C(=C)/C=N/C | C=CN(S)/C(C)=C\N=C | 1
C=C/C(CS)=[O+]/COC | C=C/C(=C/S)OC[OH+]C | 12
CC(=O)C(=O)/C=C(/C)N | CC(=N)/C=C(\O)C(C)=O | 6
C=C/C=C(\C(C)=O)C(=O)P(C)C | C=C=C/C(C(=O)P(C)C)=C(/C)O | 18
C=C=C=C(F)[C@H]1C[C@@H]1C | CC#C/C(F)=C1\CC1C | 0
NC1=NC(=C=O)OC1F | Nc1nc(C=O)oc1F | -14
C=C/C=C(\CC=C)C(=O)S | C=C/C=C(/C=C\C)C(=O)S | 0
CC1=NC(=O)C(C)(Cl)S1 | C=C1N=C(O)C(C)(Cl)S1 | 11
O=C1CC=C2C(=O)C2=C1F | O=C1C2=C1C(F)C(=O)C=C2 | -10
C=C/C=C(\CF)C(=O)C(F)(F)F | C=C=C/C(CF)=C(\O)C(F)(F)F | 19
C=C/C=C(\C(=O)B(O)O)C(F)F | C=C=C/C(=C(\O)B(O)O)C(F)F | 12
C=C/C=C(/C=O)CO | C/C=C\C(C=O)=C\O | -8
CC(C)=C=C=C(C)CCl | C/C(C#CC(C)C)=C\Cl | -7
CC1=C(C)C(N)CN=C1 | CC1=CNCC(N)=C1C | -1
C=C/C=C(/CCl)C(=O)CN | C/C=C\C(=C/Cl)C(=O)CN | 1